Isomers by computed energy, kJ/mol (gas phase, no zero-point energy; best shapes found; machine-learned potential, ±3 kJ/mol)

CP(F)C(=O)O[Si](C)(N)Cl < CP(F)C(=O)[NH2+][Si](C)([O-])Cl < CP(F)C(=O)[Si](C)(Cl)ON
0, 135, 337